Calculated reaction energies (gas phase, electronic energies; reactants and products apart; ±0.6 kcal/mol)

C[S+](C)[CH2-:2].O=[C:1]=CC[SiH3]>>C[S+](C)[CH2:2]/[C:1]([O-])=C/C[SiH3]
formed C1–C2
ΔE = -32.8 kcal/mol

CC#CN=[C:1]=[O:2].C[CH2:3]C([SiH3])=[O:4]>>CC#C/N=[C:1](/[OH:2])[O:4]/C([SiH3])=[CH:3]\C
broken C3–H5; formed C1–O4, O2–H5
ΔE = -0.3 kcal/mol

CCC(=O)[SiH3:3].C[C:1]#[C:2]N=C=O>>CCC(=O)[SiH2:3]/[C:1](C)=[CH:2]\N=C=O
broken Si3–H4; formed C1–Si3, C2–H4
ΔE = -50.4 kcal/mol

CC#[C:1][N:2]=C=[O:3].CCC(=O)[SiH3:4]>>C(#[N:2])[OH:3].CC#[C:1][SiH2:4]C(=O)CC
broken C1–N2, Si4–H5; formed C1–Si4, O3–H5
ΔE = -4.4 kcal/mol

NNP[C:1]([OH:2])([F:3])[CH:4]=[O:5]>>NNP[C:1](=[O:2])[CH:4]([F:3])[OH:5]
broken C1–F3, O2–H6; formed F3–C4, O5–H6
ΔE = -4.9 kcal/mol

O=CC(O)(F)[PH:2]N[NH2:1]>>O=CC(O)(F)[P-:2]N[NH3+:1]
broken P2–H3; formed N1–H3
ΔE = 26.3 kcal/mol

N[NH:1][PH:2]C(O)(F)[CH:3]=[O:4]>>N/[N:1]=[P:2]/C(O)(F)[CH2:3][OH:4]
broken N1–H5, P2–H6; formed C3–H6, O4–H5
ΔE = -1.7 kcal/mol

NNP[C:1](C=O)([OH:2])[F:3]>>NNP[C:1](C=O)=[O:2].[FH:3]
broken C1–F3, O2–H4; formed F3–H4
ΔE = 7.5 kcal/mol

NN[PH:1][C:2](O)(C=O)[F:3]>>NN/[P:1]=[C:2](\O)C=O.[FH:3]
broken P1–H4, C2–F3; formed F3–H4
ΔE = -2.3 kcal/mol

NN[PH:1][C:2](O)(C=O)[F:3]>>NN/[P:1]=[C:2](/O)C=O.[FH:3]
broken P1–H4, C2–F3; formed F3–H4
ΔE = 6.5 kcal/mol